Lowest calculated barriers found (gas phase, no zero-point energy; relative to separate molecules; products apart, ions in contact; closed-shell steps only)

O=C=NC1CCC1=O
  C=C=O.C=CN=C=O   ΔE 22 ± 1 kcal/mol, activation energy 53 ± 1 kcal/mol
  O=C1N=C2CCC2O1   ΔE 11 ± 1 kcal/mol, activation energy 61 ± 1 kcal/mol
  N#CO.O=C1C=CC1   ΔE 44 ± 1 kcal/mol, activation energy 67 ± 1 kcal/mol
  O=C1CCC=NC1=O   ΔE 0 ± 1 kcal/mol, activation energy 67 ± 2 kcal/mol
  O=C=N[C@@H]1C[C@H]1C=O   ΔE 7 ± 1 kcal/mol, activation energy 80 ± 1 kcal/mol
  O=C=NC1CC=C1O   ΔE 14 ± 1 kcal/mol, activation energy 81 ± 1 kcal/mol
  O=C1NC2=C(CC2)O1   ΔE 20 ± 1 kcal/mol, activation energy 83 ± 1 kcal/mol

O=NC(=S)CO
  OCC1=NOS1   ΔE -3 ± 2 kcal/mol, activation energy 28 ± 2 kcal/mol
  C=O.ON=C=S   ΔE 2 ± 2 kcal/mol, activation energy 30 ± 2 kcal/mol
  C=O.[O-]N=C=[SH+]   ΔE 15 ± 2 kcal/mol, activation energy 31 ± 2 kcal/mol
  O=C/C(S)=N\O   ΔE -26 ± 2 kcal/mol, activation energy 36 ± 2 kcal/mol
  O=[NH+]/C([S-])=C/O   ΔE -7 ± 2 kcal/mol, activation energy 41 ± 2 kcal/mol
  C=C(N=O)SO   ΔE 5 ± 2 kcal/mol, activation energy 63 ± 2 kcal/mol

CC(C)=C(C[C@@H](C)Cl)[C@@H](C)O
  C/C=C/C(=C(C)C)C(C)O.Cl   ΔE 20 ± 1 kcal/mol, activation energy 56 ± 1 kcal/mol

C#CC(=C)C=O.CCCN1CN1
  C#C/C(C)=C/[O-].CCCN1C=[NH+]1   ΔE 57 ± 2 kcal/mol, activation energy 59 ± 2 kcal/mol

C/N=C(\C)[C@@](N)(Cl)[C@]1(C)CN1
  C/N=C(\C)C(=N)C1(C)CN1.Cl   ΔE 11 ± 1 kcal/mol, activation energy 24 ± 1 kcal/mol
  C=C(CN)C(N)(Cl)/C(C)=N/C   ΔE -9 ± 1 kcal/mol, activation energy 73 ± 1 kcal/mol
  CC1=CN1.CN/C(C)=C(\N)Cl   ΔE 67 ± 1 kcal/mol, activation energy 80 ± 1 kcal/mol

C=C(NO)C(C)(CC)OCC
  CCOC(C)(CC)/C(C)=N\O   ΔE -10 ± 1 kcal/mol, activation energy 60 ± 1 kcal/mol
  C=C=NO.CCOC(C)CC   ΔE 30 ± 1 kcal/mol, activation energy 96 ± 2 kcal/mol

C=N[C@@]1(F)SCC[C@H]1C
  C=CCCS/C(F)=N/C   ΔE 16 ± 1 kcal/mol, activation energy 56 ± 1 kcal/mol
  C/N=C(/F)C(C)CC=S   ΔE 14 ± 1 kcal/mol, activation energy 70 ± 1 kcal/mol

C#CS.CC1=CC12CS2
  CC1=C2CS[C@@H]([C]S)[C@@H]12   ΔE -8 ± 1 kcal/mol, activation energy 22 ± 1 kcal/mol
  C=C(S)[C@@H]1C(=C)[C@]12CS2   ΔE -50 ± 1 kcal/mol, activation energy 31 ± 1 kcal/mol

CO[C@@H](C)[C@@](Cl)(C#N)[C@@H](C)S
  CC=S.COC(C)C(Cl)=C=N   ΔE 47 ± 1 kcal/mol, activation energy 57 ± 1 kcal/mol
  CO/C(C)=C(/C#N)C(C)S.Cl   ΔE 6 ± 1 kcal/mol, activation energy 62 ± 1 kcal/mol
  CO[C@@H](C)[C@@]1(Cl)[C]NS[C@@H]1C   ΔE 38 ± 1 kcal/mol, activation energy 66 ± 1 kcal/mol
  C=CS.COC(C)C(Cl)=C=N   ΔE 50 ± 1 kcal/mol, activation energy 70 ± 1 kcal/mol
  C=C[C@](Cl)(C#N)[C@H](C)OC.S   ΔE 22 ± 1 kcal/mol, activation energy 73 ± 2 kcal/mol
  C=C[C@@](Cl)(C#N)[C@@H](C)S.CO   ΔE 20 ± 1 kcal/mol, activation energy 77 ± 1 kcal/mol
  C.CO[C@@H](C)[C@@](Cl)(C#N)C=S   ΔE 24 ± 1 kcal/mol, activation energy 91 ± 2 kcal/mol
  C[C@@H]1OCC(=N)[C@@]1(Cl)[C@@H](C)S   ΔE -7 ± 1 kcal/mol, activation energy 96 ± 1 kcal/mol

C=NCCBr.CC(=N)C(C)=N
  CC(=N)C(C)NC/N=C/CBr   ΔE -12 ± 1 kcal/mol, activation energy 34 ± 1 kcal/mol
  CC(=N)C(C)(N)C/N=C/CBr   ΔE -20 ± 1 kcal/mol, activation energy 34 ± 1 kcal/mol
  C=C(NCNCCBr)C(C)=N   ΔE -10 ± 1 kcal/mol, activation energy 37 ± 1 kcal/mol

C=C(NC)C(C)(C)O
  CNC1(C)OC1(C)C   ΔE 10 ± 1 kcal/mol, activation energy 46 ± 1 kcal/mol
  C=C(C)C(=C)NC.O   ΔE 13 ± 1 kcal/mol, activation energy 65 ± 1 kcal/mol
  C/N=C(/C)C(C)(C)O   ΔE 3 ± 1 kcal/mol, activation energy 67 ± 1 kcal/mol
  C.C=C(NC)C(C)=O   ΔE 4 ± 1 kcal/mol, activation energy 85 ± 1 kcal/mol

C=C1C[C@@H](C)[C@@]1(C)F
  C=C1CC(C)C1=C.F   ΔE 17 ± 1 kcal/mol, activation energy 58 ± 1 kcal/mol
  C=C1C[C@@](C)(F)[C@H]1C   ΔE -1 ± 1 kcal/mol, activation energy 82 ± 1 kcal/mol